Isomers, calculated energies in kcal/mol (gas phase, no zero-point energy; best shapes found; machine-learned potential)

N#CC(=S)O[C@H]1C2=C[C@H]21 < O=C=C(N=S)[C@@H]1C2=C[C@@H]21 < S=NC#CO[C@H]1C2=C[C@H]21
0.0, 21.5 ± 2.1, 68.6 ± 0.7

---

CCC1CCO/C(=C(/N)S)O1 < CCC1CCO/C(=C(/[NH3+])[S-])O1 < CCC(O)CCO[C]C(=N)S < CCC1CCO/C(=C(/[NH-])[SH2+])O1
0.0, 20.1 ± 0.8, 53.4 ± 0.8, 67.8 ± 0.8

---

COC1CC(C)=CO1 < CO/C=C/C(C)C=O < COC/C=C(/C)C=O < CO/C=C/C(C)=C\O
0.0, 8.3 ± 0.3, 9.5 ± 0.3, 10.9 ± 0.3

---

CC(N)(C#N)CON < CC(=N)C(=N)CON < CC1(N)N=C1CON
0.0, 11.8 ± 0.6, 35.3 ± 0.6

---

CCC(=C=CS)C(=N)S[SiH3] < C=C=C(CC)/C(=N/S)S[SiH3] < C#C/C(CC)=C(\NS)S[SiH3] < C#CC(CC)/C(=[NH+]\[S-])S[SiH3]
0.0, 9.1 ± 0.7, 17.2 ± 0.7, 21.4 ± 0.7

---

N=CC(Cl)(CCl)CCl < N=CCC(Cl)(Cl)CCl < N=CC(Cl)(Cl)CCCl < ClCC1(CCl)NC1Cl
0.0, 1.7 ± 0.6, 2.4 ± 0.6, 12.5 ± 0.6